Calculated reactions, lowest barriers found (gas phase, electronic energies; reactants and products apart; closed-shell steps only; from a machine-learned potential)

# COCNOC.O=CCC#CF
1. COCN(OC)C(O)CC#CF; energy change -64 ± 4 kJ/mol, barrier 126 ± 4 kJ/mol  (addition)

# C#COC(CN)CC=O
1. C=C=O.NC/C=C\C=O; energy change -66 ± 3 kJ/mol, barrier 129 ± 3 kJ/mol  (loss of ketene)
2. C=C=O.NC/C=C/C=O; energy change -78 ± 3 kJ/mol, barrier 131 ± 3 kJ/mol  (loss of ketene)
3. C#CO[C@@H]1CN[C@@H](O)C1; energy change -32 ± 3 kJ/mol, barrier 138 ± 3 kJ/mol
4. C=C=O.N/C=C\CC=O; energy change -96 ± 3 kJ/mol, barrier 144 ± 3 kJ/mol  (loss of ketene)
5. C=CCN.O=C=CC=O; energy change -78 ± 3 kJ/mol, barrier 213 ± 3 kJ/mol

# C=CCO[C@@H](C)[C@@H](O)CC
1. C=CC.CCC(O)C(C)=O; energy change -12 ± 2 kJ/mol, barrier 195 ± 2 kJ/mol  (loss of propene)
2. CC[C@@H]1OCCCO[C@H]1C; energy change -41 ± 2 kJ/mol, barrier 268 ± 2 kJ/mol
3. C=CC(O)CC.C=CCO; energy change +82 ± 2 kJ/mol, barrier 310 ± 2 kJ/mol
4. C=CCOC(C)/C=C\C.O; energy change +59 ± 2 kJ/mol, barrier 321 ± 2 kJ/mol  (loss of water)
5. C=CCOC(C)C=O.CC; energy change +68 ± 2 kJ/mol, barrier 374 ± 2 kJ/mol  (loss of ethane)
6. C=CCOCC.CCC=O; energy change +68 ± 2 kJ/mol, barrier 420 ± 2 kJ/mol

# C#CC(O)(CC)N(C=C)CC
1. C#CC(=O)CC.C/C=N/CC; energy change +14 ± 3 kJ/mol, barrier 133 ± 3 kJ/mol
2. C#CC(=O)CC.C=CNCC; energy change +33 ± 3 kJ/mol, barrier 179 ± 3 kJ/mol
3. C=C/N=C\C.C=C=C(O)CC; energy change +63 ± 3 kJ/mol, barrier 239 ± 3 kJ/mol
4. C#CC1(CC)OCCN1CC; energy change -28 ± 3 kJ/mol, barrier 330 ± 3 kJ/mol

# C/C(C=N)=C\N.NC(=S)C#CF
1. CC1=CNC(F)=C(C(N)=S)C1N; energy change -317 ± 4 kJ/mol, barrier 9 ± 4 kJ/mol  ([4+2] cycloaddition)

# FC1CCNN1.O=C(CO)CF
1. CO.O=C(CF)N1NCCC1F; energy change -26 ± 4 kJ/mol, barrier 280 ± 4 kJ/mol
2. CF.O=C(CO)N1NCCC1F; energy change -52 ± 4 kJ/mol, barrier 289 ± 4 kJ/mol

# C[C@@H]1C[Si@]1(O)CO
1. CCC[Si]1(O)CO1; energy change -134 ± 2 kJ/mol, barrier 157 ± 2 kJ/mol
2. CCC[Si](=O)CO; energy change -18 ± 2 kJ/mol, barrier 220 ± 2 kJ/mol
3. C=C[Si](C)(O)CO; energy change -95 ± 2 kJ/mol, barrier 238 ± 9 kJ/mol

# C=C1NCC[C@@H]1C[C@H](O)S
1. C=C1NCCC1CC=S.O; energy change +57 ± 3 kJ/mol, barrier 185 ± 3 kJ/mol  (loss of water)
2. C=C1NCCC1CC=O.S; energy change +52 ± 3 kJ/mol, barrier 197 ± 3 kJ/mol  (loss of hydrogen sulfide)

# CC1N=C(F)S1.O=C[SiH]1CC1
1. CC1=N[C@@](F)([C@@H](O)[SiH]2CC2)S1; energy change -88 ± 3 kJ/mol, barrier 162 ± 3 kJ/mol  (addition)

# CC1(Br)C=C=CCO1
1. C#CC=C.CC(=O)Br; energy change -36 ± 2 kJ/mol, barrier 100 ± 2 kJ/mol  (retro-[4+2] cycloaddition)
2. Br.C=C1C=C=CCO1; energy change +86 ± 3 kJ/mol, barrier 130 ± 2 kJ/mol  (loss of hydrogen bromide)
3. C#C/C=C(\C)Br.C=O; energy change +26 ± 2 kJ/mol, barrier 146 ± 3 kJ/mol  (retro-[4+2] cycloaddition)

# O=NC#CCF
1. [O-][N+]#C/C=C\F; energy change -144 ± 2 kJ/mol, barrier 137 ± 2 kJ/mol  ([1,2] hydrogen shift)
2. [O-][N+]#C/C=C/F; energy change -143 ± 2 kJ/mol, barrier 155 ± 2 kJ/mol  ([1,2] hydrogen shift)
3. ON=C=C=CF; energy change -52 ± 2 kJ/mol, barrier 225 ± 2 kJ/mol  ([1,5] hydrogen shift)
4. C=C=C(F)N=O; energy change -32 ± 2 kJ/mol, barrier 273 ± 2 kJ/mol  ([1,3] shift of a group)
5. N#CC(=O)CF; energy change -359 ± 2 kJ/mol, barrier 286 ± 2 kJ/mol  ([1,3] shift of a group)

# C=C=NC1C/C1=C/C
1. CC(CC#N)C1=CC1; energy change -72 ± 2 kJ/mol, barrier 134 ± 2 kJ/mol  ([3,3] sigmatropic shift)